Isomers, calculated energies in kJ/mol (gas phase, no zero-point energy; best shapes found; machine-learned potential, ±3 kJ/mol)

| isomer | energy |
|---|---|
| N[C@H]1CP(S)OC[C@@H]1O | 0 |
| C=C(N)C(O)COPS | 82 |
| [CH-]=C([NH3+])C(O)COPS | 363 |